Isomers, calculated energies in kJ/mol (gas phase, electronic energies; best shapes found)

isomer,energy
C=CC(C)C(=P)OC,0
C=CC(P)(C=C)OC,55 ± 2
C=C1[C@@H](C)[C@@]1(P)OC,105 ± 2

isomer,energy
[C]1CC2SC=CC2=N1,0
C1=CC2SCC=C2N=1,67 ± 9
C=CC1=[N+]=C=CC1[S-],104 ± 9

isomer,energy
OC1=NSCNCO1,0
O=C1SCNCN1O,65 ± 2
C=NCSC(=O)NO,124 ± 2
O/N=C1\OCNCS1,134 ± 2
C=NCS/C(O)=N/O,157 ± 2

isomer,energy
C/C=N/C(C)CN(C)C(=O)S,0
C/C(CN(C)C=S)=N/C(C)O,54 ± 3
C[C@@H]1N[C@@]2(C)CN(C)[C@@]2(S)O1,68 ± 3
CC1=N[C@@H](C)O[C@H](S)N(C)C1,77 ± 3
CC1=NC(C)OC([S-])[NH+](C)C1,134 ± 3
C[C]/N=C(/C)CN(C)C(O)S,241 ± 3

isomer,energy
CCNC(C)(O)/N=C/S,0
C=NC(C)(NCC)OS,110 ± 3
CCN/C(C)=[N+](\[O-])CS,150 ± 3
CCNC1(C)ON1CS,197 ± 3
CC/[NH+]=C(\C)O[N-]CS,245 ± 3

isomer,energy
CCC(=N)P(C)OC,0
COP(C)C1(N)CC1,39 ± 2
COP1(C)=C(N)CC1,121 ± 2
COP(C)C1([NH3+])[CH-]C1,322 ± 2